Easiest reactions found, calculated (gas phase, no zero-point energy; reactants and products apart; ±4 kJ/mol)

**O=CCS(=O)(=O)Cl.c1ccncc1**

| product | reaction energy (kJ/mol) | barrier (kJ/mol) | kind |
|---|---|---|---|
| O=S(=O)(Cl)/C=C/O.c1ccncc1 | 17 | 44 | hydrogen shift, carried by another molecule |
| O=S(=O)(Cl)C[C@@H]1O[C@@H]2C=C[C@H]1C=N2 | 41 | 135 | [4+2] cycloaddition |
| O=CC=S(=O)(Cl)OC1C=CC=NC1 | 215 | 281 | addition |
| O=C[C@@H]([C@@H]1C=CCN=C1)S(=O)(=O)Cl | 49 | 287 | addition |
| O=CCS1(=O)(Cl)OC2C=CC1N=C2 | 257 | 337 | [4+2] cycloaddition |

**CC(=O)CS(=O)(=O)Cl.c1cc[nH]c1**

| product | reaction energy (kJ/mol) | barrier (kJ/mol) | kind |
|---|---|---|---|
| C[C@@](O)(CS(=O)(=O)Cl)[C@@H]1C=CN=C1 | 10 | 180 | addition |
| CC(O)(CS(=O)(=O)Cl)n1cccc1 | -51 | 199 | addition |
| CC(=O)CS(=O)(O)(Cl)n1cccc1 | 191 | 259 | addition |